Ring closure (ring of 5), calculated barrier and reaction energy (gas phase, electronic energies; closed-shell steps only)

barrier, reaction energy in kJ/mol
C#CSC#CF | FC1=C=[S+][C-]=C1 | 236 ± 9 | +7 ± 2
C=C=C(/N=C/C)OC(=C)C | C=C1CC(C)=[O+][C-]1/N=C/C | 154 ± 3 | +8 ± 9
C=CN(C#CC)C=C | C=C[N+]1=CCC(C)=[C-]1 | 177 ± 2 | +57 ± 2
CC/C=C(/N)CN=C=N | CC/C=C1\CN=C([NH-])[NH2+]1 | 92 ± 3 | +83 ± 3
NCC(/C=C/S)=N\S | S[N-]C1=CC(S)[NH2+]C1 | 174 ± 3 | +135 ± 2